Easiest reactions found, calculated (gas phase, no zero-point energy; machine-learned potential)

Start: C=C/C(N=C)=C(\C)C=S
  C=CC1=NCC(S)=C1C   barrier 131 ± 9 kJ/mol, ΔE -98 ± 3 kJ/mol